Calculated reactions (electronic energies, gas phase; relative to separate molecules; closed-shell steps only; from a machine-learned potential, ±0.8 kcal/mol)

COC(=O)OCOC(F)(F)F.P

| product | barrier (kcal/mol) |
|---|---|
| COC(O)(P)OCOC(F)(F)F | 65.2 |
| CO.O=C(P)OCOC(F)(F)F | 70.1 |
| COC(OP)OCOC(F)(F)F | 72.0 |
| COC(=O)P.OCOC(F)(F)F | 73.0 |
| COP.O=COCOC(F)(F)F | 75.0 |


CO/N=C/[C@@H]1[C@@H](C)N(S)[C@H]1Cl

| product | barrier (kcal/mol) |
|---|---|
| CO/N=C/C1=CN(S)C1C.Cl | 36.9 |


C=P.COC(=O)OCCC#N

| product | barrier (kcal/mol) |
|---|---|
| COC(=O)OCC=C=NPC | 27.9 |
| COC(=O)CPOCCC#N | 41.9 |
| C=POC(OC)OCCC#N | 50.7 |
| CPCOC(=O)OCCC#N | 72.0 |